Easiest reactions found, calculated (gas phase, no zero-point energy; products apart; machine-learned potential, ±0.5 kcal/mol)

NCC=C=C(N)O
  NC/C=C/C(N)=O   barrier 27.5 kcal/mol, ΔE -41.0 kcal/mol  ([1,3] hydrogen shift)
  N.NCC=C=C=O   barrier 40.3 kcal/mol, ΔE 9.9 kcal/mol  (loss of ammonia)
  N=C(O)/C=C\CN   barrier 47.7 kcal/mol, ΔE -27.5 kcal/mol  ([1,3] hydrogen shift)
  C#CC(N)O.C=N   barrier 56.9 kcal/mol, ΔE 26.9 kcal/mol
  N=C=C=CCN.O   barrier 64.2 kcal/mol, ΔE 17.7 kcal/mol  (loss of water)
  C#CC(N)=O.CN   barrier 64.5 kcal/mol, ΔE 2.0 kcal/mol  (loss of methylamine)